Calculated relative energies of isomers, kJ/mol (gas phase, no zero-point energy; best shapes found; ±3 kJ/mol)

O=C1S[C@@H]2N[C@@H](P2)[C@H]1F  0
O=C(S)[C@H](F)[C@H]1N=CP1  35
OC(=S)[C@H](F)[C@H]1NC=P1  36
OC(=S)[C@H](F)[C@H]1N=CP1  51
OC(=S)C(F)/C=N/C=P  60
O/C(=C/F)SC1N=CP1  118

C/C(Cl)=C1\C(=O)CP2CC12  0
CP1C[C@H]2C(=C=O)[C@@]2(Cl)C1  107
C=C(Cl)C(=C=O)C1CP1C  109
C=C(Cl)C(=C=O)C/C=P/C  132
C=PC/C=C(/C=O)C(=C)Cl  139